Calculated reactions, lowest barriers found (gas phase, no zero-point energy; relative to separate molecules)

Reactant: N[C@@H]1CCN[C@H]1OC=S
Product: N[C@@H]1CCN2[C@H](S)O[C@@H]12
Reaction energy: +86 ± 3 kJ/mol
Barrier: 208 ± 3 kJ/mol

Reactant: N[C@@H]1CCN[C@H]1OC=S
Product: NC(C=O)CCNC=S
Reaction energy: -5 ± 3 kJ/mol
Barrier: 237 ± 3 kJ/mol

Reactant: N[C@@H]1CCN[C@H]1OC=S
Product: N[C@@H]1[CH-]C[NH2+][C@H]1OC=S
Reaction energy: +327 ± 3 kJ/mol
Barrier: 355 ± 3 kJ/mol

Reactant: N[C@@H]1CCN[C@H]1OC=S
Product: N=CCCNCOC=S
Reaction energy: +85 ± 3 kJ/mol
Barrier: 443 ± 3 kJ/mol

Reactant: N[C@@H]1CCN[C@H]1OC=S
Product: CCNC(C=N)OC=S
Reaction energy: +69 ± 3 kJ/mol
Barrier: 458 ± 3 kJ/mol


Reactant: C/C(F)=C1\NO1
Product: CC1(F)NC1=O
Reaction energy: -220 ± 2 kJ/mol
Barrier: 46 ± 9 kJ/mol

Reactant: C/C(F)=C1\NO1
Product: C[C@@]1(F)[C@@H]2ON21
Reaction energy: +22 ± 2 kJ/mol
Barrier: 286 ± 2 kJ/mol


Reactant: C#CP(C)C.C=CO
Product: CP(C)/C=C/CC=O
Reaction energy: -172 ± 2 kJ/mol
Barrier: 102 ± 2 kJ/mol

Reactant: C#CP(C)C.C=CO
Product: C=C(CC=O)P(C)C
Reaction energy: -170 ± 2 kJ/mol
Barrier: 109 ± 2 kJ/mol

Reactant: C#CP(C)C.C=CO
Product: C=COC(=C)P(C)C
Reaction energy: -108 ± 2 kJ/mol
Barrier: 223 ± 2 kJ/mol

Reactant: C#CP(C)C.C=CO
Product: C#CP(C)CC(C)O
Reaction energy: -94 ± 2 kJ/mol
Barrier: 317 ± 2 kJ/mol